Partners for COC(C)=N: lowest computed barriers found (gas phase, electronic energies; reactants and products apart; machine-learned potential, ±0.5 kcal/mol)

| partner | products | barrier (kcal/mol) | reaction energy (kcal/mol) |
|---|---|---|---|
| vinyl alcohol | COC(C)(N)CC=O | 22 | -16 |
| formaldehyde oxide | COC1(C)NCOO1 | -3 | -53 |
| hydroxylamine | COC(C)(N)ON | 38 | -9 |
| cyclopentadiene | CO[C@]1(C)N[C@@H]2C=C[C@H]1C2 | 35 | -3 |
| water | COC(C)(N)O | 42 | -6 |
| hydrogen fluoride | CC(=N)F.CO | 50 | 9 |